Calculated start, saddle point and product (gas phase, electronic energies; from a machine-learned potential, ±0.6 kcal/mol)

C=NC(O)CC(C)C → C=N.CC(C)CC=O

Reactant (Å):
C -2.598 0.037 1.807
N -2.414 -0.817 0.890
C -1.278 -0.694 -0.015
O -0.873 -2.004 -0.353
C -0.062 0.043 0.508
C 1.145 -0.004 -0.430
C 0.821 0.567 -1.804
C 2.308 0.751 0.201
H -3.463 -0.078 2.450
H -1.942 0.886 1.996
H -1.671 -0.187 -0.903
H -1.674 -2.536 -0.348
H -0.325 1.092 0.675
H 0.209 -0.389 1.475
H 1.430 -1.051 -0.551
H 0.452 1.592 -1.720
H 0.068 -0.026 -2.322
H 1.713 0.586 -2.430
H 2.055 1.805 0.331
H 2.562 0.343 1.179
H 3.196 0.698 -0.428

Transition state (Å), 43.7 kcal/mol above it:
C -2.529 -0.400 1.971
N -2.357 -0.873 0.805
C -1.229 -0.619 -0.199
O -1.041 -1.939 -0.437
C -0.061 0.132 0.408
C 1.181 0.072 -0.479
C 0.902 0.563 -1.894
C 2.311 0.873 0.157
H -3.158 -0.928 2.675
H -2.048 0.526 2.262
H -1.678 -0.045 -1.024
H -2.249 -1.942 0.355
H -0.338 1.181 0.578
H 0.172 -0.323 1.375
H 1.474 -0.979 -0.535
H 0.512 1.583 -1.882
H 0.182 -0.078 -2.401
H 1.819 0.564 -2.483
H 2.050 1.933 0.203
H 2.517 0.533 1.172
H 3.229 0.781 -0.423

Product (Å), at +10.2 kcal/mol:
C -3.240 -0.305 2.649
N -2.917 -0.422 1.425
C -0.851 -0.965 -0.637
O -1.023 -2.141 -0.404
C 0.166 -0.118 0.068
C 1.447 0.058 -0.762
C 1.175 0.752 -2.091
C 2.475 0.836 0.049
H -3.451 -1.148 3.306
H -3.314 0.688 3.078
H -1.447 -0.468 -1.421
H -2.875 -1.404 1.156
H -0.273 0.862 0.266
H 0.404 -0.597 1.018
H 1.849 -0.938 -0.964
H 0.725 1.733 -1.924
H 0.504 0.177 -2.726
H 2.104 0.900 -2.641
H 2.103 1.838 0.272
H 2.691 0.340 0.995
H 3.409 0.940 -0.503

Changing bonds at start, saddle and product (Å; atoms numbered as listed): N2–C3 1.46, 1.53, 2.97; O4–H12 0.96, 1.44, 2.53; N2–H12 2.24, 1.16, 1.02